Reactions found by calculation (gas phase, electronic energies; reactants and products apart; closed-shell steps only; from a machine-learned potential)

reactant: CCS[C:3]1=[N:4]C1.C[PH:1][Cl:2]
product: CCS[C:3]1([Cl:2])C[N:4]1[PH:1]C
bonds: broken P1-Cl2; formed P1-N4, Cl2-C3
barrier: 30.1 ± 0.6 kcal/mol
reaction energy: -9.8 ± 0.6 kcal/mol

reactant: CC1=[C:1](C)C[CH2:3][S:2]1
product: CC([C:1]1(C)C[CH2:3]1)=[S:2]
bonds: broken S2-C3; formed C1-C3
barrier: 66.6 ± 2.1 kcal/mol
reaction energy: 22.1 ± 0.5 kcal/mol

reactant: CC1=C(C)[CH2:3][CH2:2][S:1]1
product: CC(/C(C)=[CH:3]\[CH3:2])=[S:1]
bonds: broken S1-C2, C3-H4; formed C2-H4
barrier: 76.8 ± 0.5 kcal/mol
reaction energy: 17.1 ± 0.5 kcal/mol

reactant: CC1=[C:1](C)[CH2:4][CH2:3][S:2]1
product: CC([CH:1](C)[CH:4]=[CH2:3])=[S:2]
bonds: broken S2-C3, C4-H5; formed C1-H5
barrier: 78.4 ± 0.6 kcal/mol
reaction energy: 19.6 ± 0.5 kcal/mol

reactant: CC1=C([CH3:1])SC[CH2:2]1
product: CC1=[CH:2]CSC1=[CH2:1].[H:3][H:4]
bonds: broken C1-H3, C2-H4; formed H3-H4
barrier: 88.9 ± 0.5 kcal/mol
reaction energy: 31.3 ± 0.5 kcal/mol

reactant: NO[C@@:4]12C(=[CH2:1])CN[C@@H]1C[N:2]2[CH3:3]
product: NO[C:4]1=C([CH3:1])CNC1C[N:2]=[CH2:3]
bonds: broken N2-C4, C3-H5; formed C1-H5
barrier: 44.5 ± 0.8 kcal/mol
reaction energy: -6.3 ± 0.8 kcal/mol

reactant: C=C1CN[C@@H:1]2[CH2:2][N:3](C)[C@:4]12ON
product: C=C(CN[CH:1]=[CH2:2])/[C:4](ON)=[N:3]/C
bonds: broken C1-C4, C2-N3
barrier: 51.1 ± 2.1 kcal/mol
reaction energy: 0.4 ± 0.8 kcal/mol

reactant: C=C1C[NH:1][C@@H:2]2CN(C)[C@:3]12ON
product: C=C1C[N:1]=[CH:2]CN(C)[CH:3]1ON
bonds: broken N1-H4, C2-C3; formed C3-H4
barrier: 91.0 ± 0.8 kcal/mol
reaction energy: -2.8 ± 0.8 kcal/mol